Calculated relative energies of isomers, kcal/mol (gas phase, no zero-point energy; best shapes found; machine-learned potential)

CCC(=O)[C@@](C)(N)[C@H](O)Cl < CCC(=O)[C@@](N)(O)[C@@H](C)Cl < C/C=C(\O)[C@@](C)(N)[C@H](O)Cl
0.0, 1.4 ± 0.7, 15.0 ± 0.7

CC(=O)C(C)C=O < C=C(C=O)C(C)O < C[C@@]1(C=O)C[C@@H]1O < C[C@@]1(C=O)C[C@H]1O < C[C@@H]1O[C@]1(C)C=O
0.0, 10.7 ± 0.3, 18.7 ± 0.3, 20.1 ± 0.3, 21.9 ± 0.3

CC(N)(N)C1=COCO1 < C[C@@]1(N)N[C@@]12COCO2 < CC(N)(N)C1=[O+][CH-]OC1
0.0, 9.1 ± 0.6, 45.4 ± 2.1

CC(C)(C)CC(=O)c1ccc(C#N)cc1 < CC(C)(C)C(=O)Cc1ccc(C#N)cc1 < CC(C)(C)[C@@H]1O[C@H]1c1ccc(C#N)cc1
0.0, 0.8 ± 1.1, 22.3 ± 1.1

C/C(N)=C/N=C=S < C/C(N)=C\N=C=S < CC1(N)C=NC1=S < C[C@@]12N[C@@H]1NC2=S < C#[N+]/C([S-])=C(\C)N
0.0, 2.7 ± 0.5, 31.0 ± 0.5, 41.9 ± 0.5, 50.0 ± 0.5

[CH-]=C(CN)c1ccc(C#N)cc1 < N#Cc1ccc(C2(N)[CH-]C2)cc1 < N#C[C-]1C=CC(N)(C2=CC2)C=C1
0.0, 7.7 ± 0.8, 22.9 ± 0.8

CNC/C=C\Cl < CN1CC1CCl < [CH2-][NH2+]C/C=C\Cl
0.0, 6.9 ± 0.4, 61.9 ± 0.4

C=C1SC(P)=C(C)C1=O < C=C1S[C@@H]2P[C@]2(C)C1=O < CC1=[S+]C(=P)C(C)=C1[O-] < C=C1C(P)=[S+]C(C)=C1[O-] < C=C1[SH+]C(=P)C(C)=C1[O-] < C=C1O/C1=C(\C)C(P)=S
0.0, 3.8 ± 0.6, 15.6 ± 2.1, 25.8 ± 2.1, 44.7 ± 0.7, 61.0 ± 0.6

CCCC#C[N+](P)=C=C[O-] ≈ CCCC#CN(P)C#CO < CCCC#CN([PH-])C=C=[OH+] < CCC=C=C=[N+](P)/[C-]=C/O
0.0, 0.0, 17.9 ± 0.7, 21.0 ± 0.7

N#CCCC(=O)c1ccc(C(F)(F)F)cc1 < N#C/C=C/C(O)c1ccc(C(F)(F)F)cc1 < N#CC[C@@H]1O[C@H]1c1ccc(C(F)(F)F)cc1 < N#CCC1C=C2C=CC(C(F)(F)F)(C=C2)O1
0.0, 16.6 ± 1.1, 26.2 ± 1.1, 88.5 ± 1.1